Isomers by computed energy, kcal/mol (electronic energies, gas phase; best shapes found; from a machine-learned potential)

| isomer | energy |
|---|---|
| C=C[C@H]1CC[C@H]1[SiH3] | 0.0 |
| C/C=C/CCC=[SiH2] | 13.0 ± 0.5 |
| C/C=C\CCC=[SiH2] | 13.7 ± 0.5 |

---

| isomer | energy |
|---|---|
| C=C1NSCN1C | 0.0 |
| CN=C=CCSN | 11.7 ± 0.5 |
| C#CN(C)CSN | 31.7 ± 0.5 |
| CN1[C]CNSC1 | 32.7 ± 0.5 |

---

| isomer | energy |
|---|---|
| CC1CN(C=N)C(=O)CC1=O | 0.0 |
| COC1=CCN(C=N)C(=O)C1 | 24.7 ± 0.8 |
| CO/C(=C/C=N/C=N)CC=O | 51.6 ± 0.8 |

---

| isomer | energy |
|---|---|
| N#CCC(Cl)CN | 0.0 |
| CC(=N)/C(Cl)=C/N | 5.5 ± 0.5 |
| C=C(CN)C(=N)Cl | 17.2 ± 0.5 |
| N=C1CC1(Cl)CN | 40.0 ± 0.5 |

---

| isomer | energy |
|---|---|
| C1CNC2OCOB2C1 | 0.0 |
| OCOB1C=NCCC1 | 1.3 ± 0.6 |
| O/C=[O+]/[BH-]1C=NCCC1 | 31.8 ± 0.6 |

---

| isomer | energy |
|---|---|
| CC1=CCCC(N)O1 | 0.0 |
| CC(=O)CCCC=N | 4.0 ± 0.6 |
| CCC(C=N)C(C)=O | 4.9 ± 0.6 |
| CC(=O)[C@H]1CC[C@@H]1N | 11.9 ± 0.6 |

---

| isomer | energy |
|---|---|
| CCSC(C=O)CC | 0.0 |
| C/C=C(\CO)SCC | 11.6 ± 0.6 |
| CCOCC(=S)CC | 15.0 ± 0.6 |
| CCSC1(CC)CO1 | 21.6 ± 0.6 |

---

| isomer | energy |
|---|---|
| FC(F)(F)c1ccc(CCCC=S)cc1 | 0.0 |
| CCC(C=S)c1ccc(C(F)(F)F)cc1 | 0.7 ± 1.1 |
| FC(F)(F)c1ccc([C@H]2CC[C@H]2S)cc1 | 4.2 ± 1.1 |

---

| isomer | energy |
|---|---|
| C=CC(=C)C(=C)C(C)=O | 0.0 |
| C=C/C(C)=C1\COC1=C | 18.5 ± 0.4 |
| C=CC(=C)C1=C(C)OC1 | 22.1 ± 0.4 |

---

| isomer | energy |
|---|---|
| CCC/C=C/C(C)=O | 0.0 |
| C=C(CC)CC(C)=O | 1.2 ± 0.3 |
| CCC/C=C\C(C)=O | 2.0 ± 0.3 |
| CC/C=C/CC(C)=O | 2.2 ± 0.3 |
| C=CCCCC(C)=O | 3.4 ± 0.3 |
| CC(=O)[C@@H]1C[C@H](C)C1 | 4.7 ± 0.3 |
| CC(=O)CC1CCC1 | 6.9 ± 0.3 |
| C[C@]1(O)C[C@@H]2C[C@H]1C2 | 9.8 ± 0.3 |
| C/C(O)=C/C1CCC1 | 17.0 ± 0.3 |
| C/C(O)=C\C1CCC1 | 17.8 ± 0.3 |
| C=C(O)CC1CCC1 | 18.6 ± 0.3 |
| C[C]OC1CCCC1 | 51.9 ± 0.3 |